Computed reactions, easiest found (electronic energies, gas phase; products apart; closed-shell steps only; machine-learned potential, ±2 kJ/mol)

reaction, barrier, reaction energy (kJ/mol)
N[C@@H]1COC[C@H]1C(F)=S -> NC1COC/C1=C(\F)S | 262 | +29
N[C@@H]1COC[C@H]1C(F)=S -> FC(=S)C1C=COC1.N | 315 | +53
N[C@@H]1COC[C@H]1C(F)=S -> C=C(N)C(CO)C(F)=S | 371 | +16
CCONC(=O)F -> CCON=C=O.F | 206 | +103
CCONC(=O)F -> CC=O.N=C(O)F | 217 | -70
CCONC(=O)F -> CCO/N=C(/O)F | 228 | +62
CCONC(=O)F -> F.O=C1CCON1 | 332 | +30
CCONC(=O)F -> CCOC(=O)NF | 349 | +49
CPC(N)=C=S -> C/P=C(\N)C=S | 133 | -74